Calculated relative energies of isomers, kcal/mol (electronic energies, gas phase; best shapes found)

CCC(=C=O)C(P)=S  0.0
CCSC(=P)C=C=O  5.0 ± 0.6
CCSC(P)=C=C=O  16.2 ± 0.6
CCSC1=C(C=O)P1  17.1 ± 0.6
CCSC(=P)C#CO  36.8 ± 0.6

---

O=C1[C@@H](O)CN[C@@H]1F  0.0
O=C[C@]1(O)CN[C@@H]1F  14.1 ± 0.6
O=C=C(O)CNCF  26.4 ± 0.6
[O-]/C=C(\O)C/[NH+]=C/F  63.8 ± 2.1

---

O=C1[C@H]2C[C@H]2[Si@H]1O  0.0
O=C[C@H]1C[C@H]1[SiH]=O  15.1 ± 0.5
O=C=[Si](O)C1CC1  17.6 ± 0.5
O=[SiH]C(=O)C1CC1  19.2 ± 0.5
O=C[SiH](O)C1C=C1  38.2 ± 0.5

---

F[C@H](Br)[Si@H](Cl)CS  0.0
F[C@H](Br)[Si@@H](Cl)CS  0.1 ± 0.5
F[C@H](Cl)[Si@H](Br)CS  2.2 ± 0.5
FC(Cl)(Br)[SiH2]CS  40.1 ± 0.5

---

C/N=C(\C)CC(OC)OC  0.0
CN/C(C)=C\C(OC)OC  3.8 ± 0.7
CN/C(C)=C/C(OC)OC  4.0 ± 0.7

---

COCCN(C)C=O  0.0
COC1OCCN1C  10.1 ± 0.6
CO[C@H]1CN(C)[C@H]1O  25.1 ± 0.6

---

C=CNC(=O)O  0.0
O=C=NCCO  13.8 ± 0.4
N=CC(=O)CO  28.6 ± 0.4
O=C1NC1CO  48.5 ± 0.4
OCC1N=C1O  56.6 ± 0.4